Easiest reactions found, calculated (gas phase, no zero-point energy; reactants and products apart; closed-shell steps only)

From O=CC(O)C(=O)CO
→ O=C1CO[C@@H](O)[C@H]1O: barrier 181 ± 2 kJ/mol, energy change -16 ± 1 kJ/mol
→ O/C=C(\O)CO.[C-]#[O+]: barrier 246 ± 1 kJ/mol, energy change 39 ± 1 kJ/mol
→ O/C=C1/O[C@@H](O)[C@@H]1O: barrier 276 ± 1 kJ/mol, energy change 115 ± 2 kJ/mol
→ O=C/C(O)=C(\O)CO: barrier 295 ± 1 kJ/mol, energy change 7 ± 1 kJ/mol
→ O=C=CO.O=CCO: barrier 307 ± 2 kJ/mol, energy change 181 ± 1 kJ/mol
→ O=CC(=O)CO.[C-]#[O+].[H][H]: barrier 314 ± 2 kJ/mol, energy change 135 ± 1 kJ/mol
→ C=O.O=CC(=O)CO: barrier 462 ± 1 kJ/mol, energy change 113 ± 1 kJ/mol

* * *

From CN[C@@H](C)[C@@H](C)CBNSC
→ C=CC(C)CBNSC.CN: barrier 291 ± 3 kJ/mol, energy change 78 ± 3 kJ/mol
→ C=S.CN[C@@H](C)[C@@H](C)CBN: barrier 313 ± 3 kJ/mol, energy change 54 ± 3 kJ/mol

* * *

From CCC/C=C/NCN
→ C=N/C=C/CCC.N: barrier 229 ± 2 kJ/mol, energy change 53 ± 2 kJ/mol
→ C=N.CCC/C=C/N: barrier 255 ± 2 kJ/mol, energy change 79 ± 2 kJ/mol
→ CCCC/C=N/CN: barrier 270 ± 2 kJ/mol, energy change -18 ± 2 kJ/mol
→ C=C.C=CCNCN: barrier 277 ± 2 kJ/mol, energy change 133 ± 2 kJ/mol

* * *

From C/C=C(/C)N=N.CC1(Cl)C=NC1
→ CC1=NN[C@@H]2N(C[C@]2(C)Cl)[C@@H]1C: barrier 135 ± 4 kJ/mol, energy change -172 ± 4 kJ/mol

* * *

From C=CC(CN)C(=O)C(=O)NC
→ C=C/C=C(\O)C(=O)NC.C=N: barrier 143 ± 3 kJ/mol, energy change 101 ± 3 kJ/mol
→ C=C/C(C[NH3+])=C(\[O-])C(=O)NC: barrier 175 ± 3 kJ/mol, energy change 68 ± 3 kJ/mol
→ C=CC1CNC(=O)C1=O.CN: barrier 236 ± 3 kJ/mol, energy change 64 ± 3 kJ/mol
→ C[C@@H]1[C@@H](CN)C(=O)C(=O)N1C: barrier 315 ± 3 kJ/mol, energy change -56 ± 3 kJ/mol

* * *

From FN1OC2=C1C2
→ O=C1C/C1=N\F: barrier 48 ± 11 kJ/mol, energy change -437 ± 2 kJ/mol